Calculated reactions, lowest barriers found (electronic energies, gas phase; reactants and products apart; closed-shell steps only; from a machine-learned potential)

reactant: COC(C)P.CSCO[SiH3]
product: C.CSCO[SiH2]OC(C)P
barrier: 60.8 ± 0.7 kcal/mol
reaction energy: -51.7 ± 0.7 kcal/mol

reactant: COC(C)P.CSCO[SiH3]
product: CCP.CO[SiH2]OCSC
barrier: 60.8 ± 0.7 kcal/mol
reaction energy: -46.2 ± 0.7 kcal/mol

reactant: COC(C)P.CSCO[SiH3]
product: COC(P)C[SiH2]OCSC.[H][H]
barrier: 68.0 ± 0.7 kcal/mol
reaction energy: 2.0 ± 0.7 kcal/mol

reactant: COC(C)P.CSCO[SiH3]
product: CSCO[SiH2]COC(C)P.[H][H]
barrier: 70.1 ± 0.7 kcal/mol
reaction energy: 6.7 ± 0.7 kcal/mol


reactant: C/[O+]=C\OC(C)(C)C
product: C/[O+]=C\OCC(C)C
barrier: 33.7 ± 0.3 kcal/mol
reaction energy: 7.6 ± 0.3 kcal/mol

reactant: C/[O+]=C\OC(C)(C)C
product: COC(C)[O+]=C(C)C
barrier: 69.4 ± 0.3 kcal/mol
reaction energy: 8.7 ± 0.3 kcal/mol


reactant: C=C(C)P(N)C(=N)CC
product: CC(C)=PN.CCC#N
barrier: 34.3 ± 0.6 kcal/mol
reaction energy: 5.8 ± 0.6 kcal/mol

reactant: C=C(C)P(N)C(=N)CC
product: C/C=C1\NCC(C)P1N
barrier: 70.3 ± 2.1 kcal/mol
reaction energy: -8.4 ± 0.6 kcal/mol

reactant: C=C(C)P(N)C(=N)CC
product: C/C=C1/NCC(C)P1N
barrier: 76.5 ± 2.1 kcal/mol
reaction energy: -8.0 ± 0.7 kcal/mol

reactant: C=C(C)P(N)C(=N)CC
product: CCC(=N)P1NC1(C)C
barrier: 80.4 ± 0.7 kcal/mol
reaction energy: 8.6 ± 0.6 kcal/mol


reactant: C[C@@H]1N2C=C2[C@@H](O)C1(C)C
product: C=CC(C)(C)C(O)C1=NC1
barrier: 31.6 ± 0.7 kcal/mol
reaction energy: -29.2 ± 0.7 kcal/mol

reactant: C[C@@H]1N2C=C2[C@@H](O)C1(C)C
product: CC1=[N+]2C[C-]2C(O)C1(C)C
barrier: 38.0 ± 0.7 kcal/mol
reaction energy: 3.7 ± 0.7 kcal/mol


reactant: CCO/C(O)=C(\C)OC
product: C=C.COC(C)C(=O)O
barrier: 39.9 ± 0.4 kcal/mol
reaction energy: -7.1 ± 0.4 kcal/mol

reactant: CCO/C(O)=C(\C)OC
product: CCC(C)(OC)C(=O)O
barrier: 47.6 ± 2.0 kcal/mol
reaction energy: -33.8 ± 0.4 kcal/mol

reactant: CCO/C(O)=C(\C)OC
product: CCO.COC(C)=C=O
barrier: 48.5 ± 0.4 kcal/mol
reaction energy: 24.6 ± 0.4 kcal/mol


reactant: CP(C)C(=O)CC(=O)O
product: C=C(O)P(C)C.O=C=O
barrier: 26.1 ± 0.6 kcal/mol
reaction energy: 3.7 ± 0.6 kcal/mol

reactant: CP(C)C(=O)CC(=O)O
product: CP(C)/C(O)=C/C(=O)O
barrier: 58.1 ± 0.6 kcal/mol
reaction energy: -2.8 ± 0.6 kcal/mol

reactant: CP(C)C(=O)CC(=O)O
product: CP(C)C(=O)C=C=O.O
barrier: 72.9 ± 0.6 kcal/mol
reaction energy: 30.3 ± 0.6 kcal/mol

reactant: CP(C)C(=O)CC(=O)O
product: CC(=O)P(C)C.O=C=O
barrier: 74.0 ± 0.7 kcal/mol
reaction energy: -7.2 ± 0.6 kcal/mol